Calculated reaction path (gas phase, electronic energies; from a machine-learned potential, ±2 kJ/mol)

C[C@@H]1OCC=N[C@H]1O → CC(C=O)OCC=N

Reactant (Å):
C 1.613 -1.351 -0.314
C 0.339 -0.619 0.018
O -0.454 -0.563 -1.163
C -1.723 -0.019 -0.905
C -1.674 1.167 0.013
N -0.647 1.570 0.640
C 0.582 0.805 0.476
O 1.238 0.761 1.719
H 1.392 -2.368 -0.633
H 2.260 -1.382 0.559
H 2.133 -0.839 -1.123
H -0.214 -1.138 0.812
H -2.149 0.277 -1.863
H -2.391 -0.771 -0.463
H -2.606 1.709 0.163
H 1.193 1.325 -0.271
H 1.021 1.583 2.165

Transition state (Å), 185 kJ/mol above it:
C 1.631 -1.419 -0.460
C 0.436 -0.618 -0.020
O -0.437 -0.463 -1.149
C -1.692 0.027 -0.778
C -1.612 1.138 0.224
N -0.478 1.563 0.619
C 0.809 0.769 0.477
O 1.153 0.906 1.775
H 1.331 -2.412 -0.787
H 2.327 -1.509 0.371
H 2.132 -0.915 -1.285
H -0.103 -1.122 0.792
H -2.202 0.372 -1.679
H -2.309 -0.765 -0.330
H -2.520 1.534 0.666
H 1.448 1.272 -0.265
H 0.002 1.790 1.660

Product (Å), at 59 kJ/mol:
C 1.455 -1.722 -0.401
C 0.615 -0.546 0.065
O -0.171 -0.096 -1.032
C -1.522 0.116 -0.741
C -1.802 1.257 0.192
N -0.863 1.929 0.718
C 1.533 0.561 0.546
O 2.102 0.510 1.609
H 0.810 -2.541 -0.712
H 2.106 -2.057 0.404
H 2.068 -1.425 -1.251
H -0.022 -0.841 0.903
H -2.022 0.312 -1.691
H -1.983 -0.789 -0.320
H -2.862 1.444 0.386
H 1.699 1.376 -0.176
H -1.228 2.655 1.329

Changing bonds at start, saddle and product (Å; atoms numbered as listed): N6–C7 1.46, 1.52, 2.76; O8–H17 0.96, 1.45, 3.97; N6–H17 2.26, 1.17, 1.02